Calculated start, saddle point and product (electronic energies, gas phase; from a machine-learned potential, ±0.6 kcal/mol)

CC(=O)C[SiH2]O → C=C(C)O[SiH2]O ([1,3] shift of a group)

Start (Å)
C 1.05 -1.87 -0.00
C 0.72 -0.48 0.47
O 1.59 0.33 0.73
C -0.73 -0.11 0.57
Si -1.05 1.26 -0.68
O -0.05 2.51 -0.33
H 2.13 -1.98 -0.13
H 0.68 -2.60 0.71
H 0.54 -2.06 -0.95
H -1.39 -0.96 0.43
H -0.91 0.33 1.56
H -2.44 1.73 -0.60
H -0.80 0.71 -2.03
H 0.77 2.23 0.08

Saddle point (Å), 26.8 kcal/mol above the start
C 0.98 -1.97 0.07
C 0.34 -0.65 0.34
O 1.00 0.42 0.07
C -0.99 -0.40 0.68
Si -0.58 1.29 -0.57
O 0.08 2.77 -0.26
H 2.04 -1.90 0.30
H 0.51 -2.78 0.62
H 0.90 -2.17 -1.00
H -1.74 -1.17 0.66
H -1.11 0.35 1.46
H -1.99 1.75 -0.50
H -0.36 0.72 -1.91
H 1.03 2.78 -0.13

Product (Å), -10.2 kcal/mol from the start
C 1.18 -1.74 0.54
C 0.05 -0.79 0.37
O 0.48 0.46 0.03
C -1.24 -1.10 0.54
Si -0.44 1.68 -0.58
O 0.56 2.87 -1.05
H 1.86 -1.38 1.31
H 0.82 -2.73 0.81
H 1.75 -1.81 -0.39
H -1.51 -2.11 0.81
H -2.03 -0.37 0.43
H -1.30 2.27 0.46
H -1.24 1.13 -1.69
H 1.17 2.69 -1.76

Changing bonds at start, saddle and product (Å; atoms numbered as listed): C4–Si5 1.88, 2.14, 3.10; O3–Si5 3.14, 1.92, 1.65


C#C[C@](S)(CC)[C@@H](F)C(C)C → C=C.C=C=C(S)C(F)C(C)C (loss of ethylene)

Start (Å)
C 0.57 2.66 1.00
C 0.55 1.74 0.22
C 0.51 0.65 -0.75
S 2.26 0.29 -1.18
C -0.22 1.09 -2.04
C -1.62 1.67 -1.83
C -0.22 -0.57 -0.14
F -0.01 -1.65 -1.00
C 0.07 -0.99 1.30
C -0.92 -2.09 1.68
C 1.50 -1.46 1.56
H 0.60 3.47 1.69
H 1.98 -0.75 -1.96
H 0.41 1.84 -2.53
H -0.27 0.23 -2.70
H -2.31 0.95 -1.40
H -1.59 2.54 -1.18
H -2.03 1.98 -2.79
H -1.29 -0.35 -0.20
H -0.13 -0.11 1.91
H -0.79 -2.36 2.73
H -0.76 -2.98 1.08
H -1.95 -1.76 1.54
H 2.22 -0.65 1.46
H 1.56 -1.86 2.57
H 1.78 -2.25 0.87

Saddle point (Å), 56.4 kcal/mol above the start
C -0.41 2.74 0.40
C 0.31 1.70 0.29
C 0.52 0.60 -0.51
S 2.16 0.48 -1.23
C -0.70 1.07 -2.13
C -1.55 2.17 -1.94
C -0.13 -0.68 0.00
F 0.07 -1.68 -0.95
C 0.31 -1.20 1.37
C -0.58 -2.38 1.76
C 1.78 -1.58 1.46
H -0.60 3.53 1.09
H 1.86 -0.55 -2.03
H 0.14 1.20 -2.79
H -1.13 0.07 -2.13
H -2.59 1.99 -1.70
H -1.10 2.70 -0.69
H -1.36 3.07 -2.51
H -1.20 -0.50 0.04
H 0.11 -0.37 2.06
H -0.35 -2.70 2.77
H -0.42 -3.22 1.09
H -1.64 -2.11 1.73
H 2.43 -0.73 1.31
H 1.98 -2.00 2.45
H 2.03 -2.34 0.72

Product (Å), 19.7 kcal/mol from the start
C -0.27 2.87 0.39
C 0.26 1.71 0.10
C 0.76 0.54 -0.20
S 2.30 0.45 -1.06
C -1.29 1.23 -2.81
C -2.23 2.17 -2.86
C 0.04 -0.72 0.23
F 0.23 -1.70 -0.75
C 0.45 -1.29 1.58
C -0.44 -2.48 1.92
C 1.93 -1.67 1.67
H -0.03 3.39 1.31
H 2.07 -0.74 -1.62
H -0.27 1.44 -3.06
H -1.52 0.22 -2.49
H -3.26 1.97 -2.60
H -0.96 3.34 -0.30
H -2.00 3.18 -3.18
H -1.02 -0.50 0.25
H 0.25 -0.48 2.30
H -0.21 -2.85 2.92
H -0.27 -3.29 1.21
H -1.49 -2.21 1.89
H 2.58 -0.81 1.52
H 2.14 -2.10 2.64
H 2.17 -2.41 0.91

Bond lengths, start to saddle to product (Å; atoms in order): C3–C5 1.55, 2.09, 3.39; C6–H17 1.09, 1.43, 3.09; C1–H17 3.06, 1.29, 1.08


CN[C@H](Cl)[C@@H](C)OF → C/N=C/C(C)OF.Cl (loss of hydrogen chloride)

Start (Å)
C -2.38 0.75 0.09
N -1.12 0.24 -0.43
C -0.16 -0.09 0.55
Cl 0.44 1.37 1.50
C 1.03 -0.82 -0.06
C 1.84 -0.00 -1.04
O 1.97 -1.20 0.92
F 1.27 -2.15 1.77
H -2.80 0.02 0.78
H -3.08 0.89 -0.73
H -2.26 1.70 0.63
H -0.73 0.88 -1.11
H -0.62 -0.71 1.31
H 0.63 -1.71 -0.54
H 1.22 0.25 -1.90
H 2.69 -0.59 -1.40
H 2.20 0.91 -0.58

Saddle point (Å), 28.0 kcal/mol above the start
C -2.30 0.89 0.29
N -1.07 0.32 -0.26
C -0.33 -0.50 0.36
Cl 0.54 2.34 0.95
C 0.98 -1.01 -0.17
C 1.77 -0.05 -1.03
O 1.82 -1.33 0.93
F 1.17 -2.46 1.55
H -2.68 0.22 1.06
H -3.03 1.00 -0.50
H -2.01 1.84 0.73
H -0.64 0.86 -1.00
H -0.70 -0.92 1.29
H 0.76 -1.94 -0.71
H 1.22 0.14 -1.95
H 2.71 -0.52 -1.30
H 1.93 0.88 -0.50

Product (Å), 6.5 kcal/mol from the start
C -2.31 0.77 0.57
N -1.10 0.34 -0.12
C -0.28 -0.41 0.49
Cl -0.21 1.50 -2.79
C 1.00 -0.83 -0.17
C 2.11 0.19 0.05
O 1.50 -2.01 0.45
F 0.48 -3.00 0.19
H -2.37 0.36 1.58
H -3.17 0.44 -0.01
H -2.32 1.85 0.61
H -0.68 0.98 -1.65
H -0.45 -0.76 1.51
H 0.85 -1.01 -1.23
H 1.83 1.10 -0.48
H 3.04 -0.18 -0.36
H 2.23 0.42 1.10

Changing bonds at start, saddle and product (Å; atoms numbered as listed): N2–H12 1.01, 1.02, 1.72; C3–Cl4 1.84, 3.03, 3.79; Cl4–H12 2.91, 2.72, 1.33